Calculated reaction path (gas phase, electronic energies; from a machine-learned potential, ±0.5 kcal/mol)

N[C@H]1C=COC[C@]1(N)Cl → Cl.N=C1COC=CC1N (loss of hydrogen chloride)

Start (Å)
N 0.18 1.88 0.64
C 0.64 0.79 -0.21
C 1.64 -0.03 0.54
C 1.39 -1.27 0.97
O 0.22 -1.94 0.80
C -0.86 -1.13 0.38
C -0.47 -0.15 -0.72
N -1.63 0.57 -1.14
Cl 0.24 -1.13 -2.10
H -0.08 1.53 1.55
H -0.64 2.32 0.24
H 1.11 1.23 -1.09
H 2.60 0.41 0.76
H 2.12 -1.87 1.49
H -1.64 -1.80 0.05
H -1.22 -0.54 1.23
H -1.39 1.21 -1.89
H -2.34 -0.06 -1.49

Saddle point (Å), 31.2 kcal/mol above the start
N 0.20 2.02 0.81
C 0.59 0.93 -0.09
C 1.63 0.07 0.55
C 1.39 -1.18 0.95
O 0.22 -1.84 0.88
C -0.90 -1.10 0.45
C -0.58 0.05 -0.45
N -1.42 0.40 -1.36
Cl -0.33 -1.96 -2.44
H -0.06 1.66 1.72
H -0.56 2.58 0.45
H 0.97 1.37 -1.01
H 2.63 0.47 0.66
H 2.16 -1.81 1.38
H -1.58 -1.79 -0.05
H -1.38 -0.65 1.33
H -1.17 1.17 -1.97
H -1.94 -0.36 -1.80

Product (Å), 10.4 kcal/mol from the start
N -0.01 2.06 0.87
C 0.66 1.05 0.05
C 1.70 0.34 0.85
C 1.63 -0.97 1.11
O 0.63 -1.80 0.74
C -0.58 -1.15 0.36
C -0.29 0.03 -0.54
N -0.86 0.11 -1.67
Cl -2.96 -1.98 -2.56
H -0.41 1.64 1.69
H -0.76 2.52 0.35
H 1.14 1.58 -0.79
H 2.54 0.90 1.22
H 2.41 -1.51 1.64
H -1.20 -1.88 -0.14
H -1.08 -0.79 1.26
H -0.59 0.95 -2.17
H -2.07 -1.06 -2.26

Changing bonds at start, saddle and product (Å; atoms numbered as listed): C7-Cl9 1.83, 2.84, 3.91; N8-H18 1.01, 1.02, 1.78; Cl9-H18 2.86, 2.36, 1.32


CC=C=C(CO)C(C)O → C=O.CCC#CC(C)O (loss of formaldehyde)

Start (Å)
C 2.22 0.22 -1.99
C 0.81 0.63 -1.70
C 0.21 0.47 -0.54
C -0.34 0.33 0.64
C -0.23 1.41 1.68
O 0.33 2.62 1.22
C -1.12 -0.90 1.04
C -1.02 -2.04 0.05
O -2.48 -0.56 1.30
H 2.80 1.06 -2.37
H 2.24 -0.56 -2.75
H 2.71 -0.16 -1.10
H 0.24 1.08 -2.51
H -1.23 1.64 2.06
H 0.35 1.02 2.52
H 0.94 2.41 0.50
H -0.74 -1.23 2.01
H -1.60 -2.88 0.40
H -1.40 -1.73 -0.93
H 0.02 -2.35 -0.08
H -2.85 -0.22 0.48

Saddle point (Å), 44.3 kcal/mol above the start
C 2.40 0.89 -1.68
C 0.94 1.17 -1.41
C 0.18 0.21 -0.74
C -0.40 -0.10 0.33
C -0.07 1.41 1.43
O 0.57 2.36 0.86
C -1.22 -1.13 1.02
C -1.30 -2.42 0.23
O -2.51 -0.63 1.33
H 2.93 1.81 -1.91
H 2.53 0.21 -2.53
H 2.87 0.43 -0.81
H 0.42 1.68 -2.22
H -1.14 1.55 1.64
H 0.46 0.82 2.19
H 0.85 1.93 -0.42
H -0.77 -1.32 2.00
H -1.89 -3.15 0.77
H -1.75 -2.23 -0.74
H -0.30 -2.83 0.06
H -2.95 -0.42 0.50

Product (Å), 16.3 kcal/mol from the start
C 2.53 0.90 -1.60
C 1.10 1.34 -1.32
C 0.34 0.33 -0.59
C -0.27 -0.50 0.04
C -0.42 2.05 1.92
O 0.20 3.00 1.51
C -1.07 -1.47 0.80
C -1.43 -2.68 -0.04
O -2.23 -0.85 1.35
H 3.06 1.67 -2.16
H 2.55 -0.02 -2.18
H 3.07 0.72 -0.67
H 0.59 1.56 -2.25
H -1.48 1.90 1.69
H 0.05 1.29 2.56
H 1.10 2.26 -0.72
H -0.51 -1.79 1.68
H -2.04 -3.37 0.55
H -1.99 -2.37 -0.92
H -0.54 -3.20 -0.37
H -2.75 -0.51 0.61

Bond lengths, start to saddle to product (Å; atoms in order): C4-C5 1.51, 1.90, 3.17; O6-H16 0.96, 1.38, 2.52; C2-H16 2.83, 1.25, 1.09